Computed barriers for different R in [R]c1ccco1 with hydroxide (hydrogen transfer between molecules) (electronic energies, gas phase; relative to the pair in contact; products in contact; lowest routes found)

R = methoxy: COc1ccco1.[OH-] → COc1[c-]cco1.O

| R | barrier (kcal/mol) | reaction energy (kcal/mol) |
|---|---|---|
| silyl | 2.3 ± 0.5 | -2.0 ± 0.5 |
| trifluoromethyl | 2.8 ± 0.7 | -3.5 ± 0.7 |
| propargyl | 3.1 ± 0.4 | 0.3 ± 0.4 |
| chloro | 3.1 ± 0.5 | -2.1 ± 0.5 |
| propynyl | 4.6 ± 0.4 | 0.2 ± 0.4 |
| difluoromethyl | 5.2 ± 0.6 | 1.1 ± 0.6 |
| phenyl | 5.5 ± 0.5 | 2.9 ± 0.5 |
| 4-chlorophenyl | 5.7 ± 0.9 | 3.0 ± 0.9 |
| 4-fluorophenyl | 6.0 ± 0.9 | 3.5 ± 0.9 |
| methoxy | 6.3 ± 0.3 | 4.0 ± 0.3 |
| cyclopropyl | 6.7 ± 0.4 | 5.1 ± 0.4 |
| methoxymethyl | 6.9 ± 0.4 | 4.4 ± 0.4 |
| benzyl | 9.3 ± 0.5 | 7.5 ± 0.5 |
| 2-oxopropyl | 10.3 ± 0.4 | 7.3 ± 0.4 |